Calculated barriers (gas phase, electronic energies; closed-shell steps only; from a machine-learned potential)

From CNC(C)(C)[C@H](N)[C@H](C)Cl
* C/C=C/N.C[NH+]=C(C)C.[Cl-], barrier 46.6 ± 0.7 kcal/mol
* C=CC(N)C(C)(C)NC.Cl, barrier 53.1 ± 0.7 kcal/mol
* C/C=C(\N)C(C)(C)[NH2+]C.[Cl-], barrier 61.2 ± 0.7 kcal/mol
* C=C(C)[C@H](N)[C@H](C)Cl.CN, barrier 66.8 ± 0.7 kcal/mol
* CCCl.CNC(C)(C)C=N, barrier 101.7 ± 0.7 kcal/mol
* CC(Cl)C=N.CNC(C)C, barrier 104.8 ± 0.7 kcal/mol

* * *

From C/C=N/C1C/C1=C/ON
* C=C1C=N[C@H](C)[C@H]1ON, barrier 50.2 ± 0.7 kcal/mol
* C[C@H]1NOC=C2C[C@H]2N1, barrier 51.6 ± 0.8 kcal/mol
* CC#N.NOCC1=CC1, barrier 58.1 ± 0.7 kcal/mol
* C=C/N=C/C(C)=C\ON, barrier 79.5 ± 0.6 kcal/mol

* * *

From NC1(Br)CN1
* Br.NC1=NC1, barrier 20.6 ± 0.4 kcal/mol
* Br.N=C1CN1, barrier 25.0 ± 0.4 kcal/mol
* C=C(N)NBr, barrier 44.2 ± 0.4 kcal/mol
* N=C(Br)CN, barrier 47.2 ± 2.0 kcal/mol